[1,3] hydrogen shift, calculated (gas phase, electronic energies; closed-shell steps only)

reaction energy, barrier in kcal/mol
CC(=O)C(=O)O[C@H]1C[C@H](C)O1 → C=C(O)C(=O)O[C@H]1C[C@H](C)O1: 3.4 ± 0.4, 72.0 ± 0.5
COCC(=O)CSC → CO/C=C(/O)CSC: 9.1 ± 0.6, 70.7 ± 0.6
CS(=O)/N=C\C=C/Oc1ccccc1 → [CH2-][S+](O)/N=C\C=C/Oc1ccccc1: 34.4 ± 1.0, 54.5 ± 1.0
N[SiH2]NC=O → N[SiH2]/N=C/O: 13.2 ± 0.4, 46.2 ± 0.4
CO[C@H](F)[C@@H](Br)C=O → COC(F)/C(Br)=C\O: 6.9 ± 0.6, 69.3 ± 0.6
OCC/C=C/C=N/CF → OCCC=C=CNCF: 19.1 ± 0.6, 71.2 ± 0.6
CP(C)C(CN)[N+]#N → CP(C)C(C[NH3+])=[N+]=[N-]: 2.0 ± 0.6, 35.8 ± 0.6
CCN(O)C(O)Br → CC[NH+](O)C([O-])Br: 8.0 ± 0.5, 40.1 ± 0.5
CC1=CCN=C=C1F → Cc1ccncc1F: -80.0 ± 0.6, 51.1 ± 0.6
C=C(N)N(C)SC(=S)N(C)O → CC(=N)N(C)SC(=S)N(C)O: -10.5 ± 0.8, 56.7 ± 0.8
CS/C=C/C=N/S(C)=O → CSC=C=CNS(C)=O: 23.2 ± 0.6, 75.4 ± 0.6
OB(O)/C=C\C=N\C(F)F → OB(O)C=C=CNC(F)F: 16.7 ± 0.7, 79.2 ± 0.7
C=C(C#N)CN → C/C(C#N)=C\N: -9.3 ± 0.4, 89.5 ± 0.4
C[BH2-][NH+]=C=NCS(C)=O → [CH2-][S+](O)CN=C=[NH+][BH2-]C: 29.8 ± 0.6, 54.0 ± 0.7
CC1=C=C(N)N(C)CC1C → CC1=CC(=N)N(C)CC1C: -44.5 ± 0.7, 22.1 ± 0.7